Calculated reactions, lowest barriers found (electronic energies, gas phase; relative to separate molecules; products apart, ions in contact; closed-shell steps only)

# BC1=CC(=C)CCN1

| product | reaction energy (kJ/mol) | barrier (kJ/mol) | kind |
|---|---|---|---|
| BC1=NCCC(C)=C1 | 26 ± 2 | 304 ± 2 | [1,5] hydrogen shift |
| BC1=CC2(C)CCN12 | 181 ± 2 | 451 ± 2 |  |

* * *

# CCC(C)(C)NC

| product | reaction energy (kJ/mol) | barrier (kJ/mol) | kind |
|---|---|---|---|
| C=C(C)CC.CN | 77 ± 2 | 304 ± 2 | loss of methylamine |
| CC=C(C)C.CN | 73 ± 2 | 305 ± 2 | loss of methylamine |
| C.CC/C(C)=N/C | 49 ± 2 | 346 ± 9 | loss of methane |
| CC.CN=C(C)C | 58 ± 2 | 420 ± 2 | loss of ethane |
| CCC(C)CNC | 13 ± 2 | 487 ± 2 |  |

* * *

# CN1[C@@H]2O[C@@H](S2)[C@@]1(C)O

| product | reaction energy (kJ/mol) | barrier (kJ/mol) | kind |
|---|---|---|---|
| CN(C=O)C(C)(O)C=S | -101 ± 3 | 15 ± 3 |  |
| CN(C=S)C(C)(O)C=O | -100 ± 3 | 102 ± 3 |  |

* * *

# CC1=CCCC1(C)S

| product | reaction energy (kJ/mol) | barrier (kJ/mol) | kind |
|---|---|---|---|
| CC1=C(C)CC=C1.S | 73 ± 2 | 194 ± 2 | loss of hydrogen sulfide |
| C[C@@]12CCC[C@]1(C)S2 | -24 ± 2 | 222 ± 2 |  |
| CC1=CCC=C1C.S | 70 ± 2 | 222 ± 3 | loss of hydrogen sulfide |
| CC/C=C(/C)C(C)=S | 65 ± 2 | 309 ± 2 |  |
| C/C=C/CCC(C)=S | 69 ± 2 | 315 ± 2 |  |

* * *

# N/C=N\OC(=O)F

| product | reaction energy (kJ/mol) | barrier (kJ/mol) | kind |
|---|---|---|---|
| F.N=C=N.O=C=O | -126 ± 2 | 207 ± 2 |  |
| OC1(F)NC=NO1 | 14 ± 2 | 216 ± 2 |  |
| O=C(F)N/C=N\O | -25 ± 2 | 243 ± 2 |  |
| N/C=N\F.O=C=O | -3 ± 2 | 277 ± 2 | loss of carbon dioxide |

* * *

# CCC(C#[O+])C(C)(C)C

| product | reaction energy (kJ/mol) | barrier (kJ/mol) | kind |
|---|---|---|---|
| CCC(C=O)C[C+](C)C | 107 ± 2 | 224 ± 2 |  |
| C=C.CC(C)(C)C=C=[OH+] | 228 ± 2 | 257 ± 2 | loss of ethylene |
| C.CCC(C#[O+])=C(C)C | 35 ± 2 | 271 ± 2 | loss of methane |
| CC(C)(C)C1CCC1=[OH+] | 57 ± 2 | 347 ± 2 |  |

* * *

# CCC(F)(S)CCF

| product | reaction energy (kJ/mol) | barrier (kJ/mol) | kind |
|---|---|---|---|
| CCC(=S)CCF.F | 46 ± 2 | 185 ± 2 | loss of hydrogen fluoride |
| CC/C(S)=C/CF.F | 58 ± 2 | 240 ± 2 | loss of hydrogen fluoride |
| CC/C(S)=C\CF.F | 64 ± 2 | 254 ± 2 | loss of hydrogen fluoride |
| C/C=C(/S)CCF.F | 57 ± 2 | 255 ± 2 | loss of hydrogen fluoride |
| C=CC(F)(S)CC.F | 53 ± 2 | 262 ± 2 | loss of hydrogen fluoride |
| C/C=C(\F)CCF.S | 83 ± 2 | 284 ± 2 | loss of hydrogen sulfide |
| CC/C(F)=C\CF.S | 91 ± 2 | 290 ± 2 | loss of hydrogen sulfide |
| CC.FCCC(F)=S | 76 ± 2 | 335 ± 2 | loss of ethane |
| CCC(F)=S.CCF | 63 ± 2 | 345 ± 2 |  |

* * *

# C#CC#CN(C)C1C=C1

| product | reaction energy (kJ/mol) | barrier (kJ/mol) | kind |
|---|---|---|---|
| C#C[C@@H]1[C]N(C)[C@H]2C=C12 | 51 ± 3 | 224 ± 3 |  |
| CN([C]C1=C=C1)C1C=C1 | 171 ± 3 | 252 ± 3 | ring closure (ring of 3) |

* * *

# C/C=N\C(C=S)=N\CNO

| product | reaction energy (kJ/mol) | barrier (kJ/mol) | kind |
|---|---|---|---|
| C=C/N=C(/C=S)NCNO | -21 ± 3 | 137 ± 3 | [1,5] hydrogen shift |

* * *

# C/C=C(/[SiH3])S.C1CSCOO1

| product | reaction energy (kJ/mol) | barrier (kJ/mol) | kind |
|---|---|---|---|
| CC(OCSCC[O-])C([SiH3])=[SH+] | 30 ± 9 | 135 ± 9 |  |

* * *

# N=NB(O)C12[C]N1C2

| product | reaction energy (kJ/mol) | barrier (kJ/mol) | kind |
|---|---|---|---|
| C=C(C#N)B(O)N=N | -379 ± 2 | 3 ± 2 |  |
| N=NB(O)[C@]12[C@@H]3[C@H]1N32 | -31 ± 2 | 135 ± 2 |  |

* * *

# CC(O)P(C)N.SC1=NCCC1

| product | reaction energy (kJ/mol) | barrier (kJ/mol) | kind |
|---|---|---|---|
| CP(N)[C@@H](O)C[C@@]1(S)CCCN1 | -43 ± 4 | 298 ± 9 | addition |